Loss of acetylene: 6 computed examples (electronic energies, gas phase; products apart; closed-shell steps only; machine-learned potential, ±0.6 kcal/mol)

(reaction energy, barrier; kcal/mol)
C=C[C@]1(C#N)OC[C@H]2[C@H](N)[C@H]21>>C#C.N=C=C1OC[C@H]2[C@H](N)[C@@H]12  68.7  86.4
C=CC(N=N)OC>>C#C.CO/C=N/N  28.8  60.2
C=CC1C=C(N)SCS1>>C#C.NC1C=CSCS1  42.4  79.9
C#C[C@H]1CPC[C@H]1C>>C#C.CC1C=CPC1  26.7  102.8
C=CC(C=C)/C(Cl)=C(\O)F>>C#C.C=C/C=C(/Cl)C(O)F  29.6  70.9
C=COPCC>>C#C.CCPO  30.1  83.0